Computed reactions and their energies (gas phase, electronic energies; products apart; closed-shell steps only; from a machine-learned potential, ±0.6 kcal/mol)

{"reactant": "C=CCC(=C)C(C)(O)CCC", "reactions_kcal_mol": [{"product": "C=CCC(=C)C(C)=O.CCC", "reaction_energy": 6.6}, {"product": "C=CCC=C.CCCC(C)=O", "reaction_energy": 10.1}]}

* * *

{"reactant": "CC1=NC[Si@H](C)[C@]1(C)N(C)S", "reactions_kcal_mol": [{"product": "C=NS.CC1=C(C)[SiH](C)CN1", "reaction_energy": 11.5}, {"product": "C=N/C(C)=C(/C)[SiH](C)N(C)S", "reaction_energy": -6.4}, {"product": "CC1=NC[Si@H](C)SN(C)[C@@H]1C", "reaction_energy": -17.6}, {"product": "C=C1NC[Si@H](C)[C@]1(C)N(C)S", "reaction_energy": 6.8, "type": "[1,3] hydrogen shift"}, {"product": "C.CC1=C(N(C)S)[SiH](C)C=N1", "reaction_energy": 17.7, "type": "loss of methane"}]}

* * *

{"reactant": "NC(F)OC=O", "reactions_kcal_mol": [{"product": "N=CF.O=CO", "reaction_energy": 14.4, "type": "loss of formic acid"}, {"product": "NC=O.O=CF", "reaction_energy": 4.1}, {"product": "F.NC=O.[C-]#[O+]", "reaction_energy": 6.3}, {"product": "F.N=COC=O", "reaction_energy": 15.7, "type": "loss of hydrogen fluoride"}]}

* * *

{"reactant": "C=C(C)C1=C(S)COC1", "reactions_kcal_mol": [{"product": "CC(C)=C1COCC1=S", "reaction_energy": -3.0, "type": "[1,5] hydrogen shift"}, {"product": "C=C(C)C(C=O)C(=C)S", "reaction_energy": 4.5}]}

* * *

{"reactant": "C[C@H]1C[C@H](Br)[C@@]1(N)CNO", "reactions_kcal_mol": [{"product": "Br.C[C@H]1C=C[C@@]1(N)CNO", "reaction_energy": 28.9, "type": "loss of hydrogen bromide"}, {"product": "C=N.C[C@H]1C[C@H](Br)C1=N.O", "reaction_energy": 1.0}, {"product": "C[C@H]1C[C@H](Br)[C@@]1(N)C=N.O", "reaction_energy": -24.9, "type": "loss of water"}]}

* * *

{"reactant": "[BH3-][O+]1CC1C1=CCC1", "reactions_kcal_mol": [{"product": "BOCC=C1CCC1", "reaction_energy": -60.9}, {"product": "BOC(C)C1=CCC1", "reaction_energy": -62.2}]}